Lowest calculated barriers found (electronic energies, gas phase; products apart; closed-shell steps only; from a machine-learned potential)

reaction, barrier, reaction energy (kcal/mol)
NCC#CCCN >> C=C=CCN.C=N  53.4 ± 0.5  24.1 ± 0.5
NCC#CCCN >> NC[CH-]C#CC[NH3+]  63.6 ± 0.5  54.1 ± 0.5
NCC#CCCN >> C=CC#CCN.N  64.9 ± 0.5  13.7 ± 0.5
NCC#CCCN >> C=C=C(CN)CN  69.2 ± 0.5  0.5 ± 0.5
NCC#CCCN >> NCC1=CCCN1  78.7 ± 0.5  -27.7 ± 0.5
NCC#CCCN >> NC/C=C1\CCN1  79.0 ± 0.5  -5.1 ± 0.5
NCC#CCCN >> C#CCCN.C=N  82.3 ± 0.5  24.2 ± 0.5
NCC#CCCN >> NCC/C=C1\CN1  95.1 ± 0.5  10.0 ± 0.5
NCC#CCCN >> C=N.CC#CCN  103.6 ± 0.5  21.6 ± 0.5
CC(C)(C)C#CCOC(F)(F)F >> C=C=C(F)C(C)(C)C.O=C(F)F  59.0 ± 0.8  11.5 ± 0.9
CC(C)(C)C#CCOC(F)(F)F >> CC1(C)C/C1=C/COC(F)(F)F  96.1 ± 0.8  2.7 ± 0.8
CC(C)(C)C#CCOC(F)(F)F >> C#CCOC(F)(F)F.C=C(C)C  99.5 ± 0.8  27.8 ± 0.8
C#CCc1ccc(C)cc1 >> CC1=CC2C=CC=C2C=C1  67.8 ± 0.4  -3.6 ± 0.5
C#CCc1ccc(C)cc1 >> C#C[C@H]1[C@@H]2C=C(C)C=C[C@H]12  75.6 ± 2.0  33.9 ± 0.4
C#CCc1ccc(C)cc1 >> C#CCC1C=CC(=C)C=C1  98.6 ± 0.5  27.9 ± 0.4
C#CCc1ccc(C)cc1 >> C=C=CC1C=C=CC=C1C  103.5 ± 0.4  76.0 ± 0.4
C#CCc1ccc(C)cc1 >> CC1=C[C@H]2[C@]34C[C@]23[C@@H]2[C@H]1[C@@H]24  117.0 ± 2.1  62.0 ± 0.4
FC(F)(F)C#CCOc1ccccc1 >> C=C=C(C1C=CC=CC1=O)C(F)(F)F  35.6 ± 1.0  2.2 ± 1.0
FC(F)(F)C#CCOc1ccccc1 >> FC(F)(F)C1=C2COC3=C[C@H]1C=C[C@@H]32  70.9 ± 1.0  53.9 ± 1.0
FC(F)(F)C#CCOc1ccccc1 >> FC(F)(F)C1=C=CO[C@H]2C=CC=C[C@H]12  80.2 ± 1.0  34.0 ± 1.0